Isomers, calculated energies in kcal/mol (gas phase, electronic energies; best shapes found; from a machine-learned potential)

CC/C(=C/F)CC(=O)[SiH2]C < C=C(O/C(=C\F)CC)[SiH2]C < CC[C-]1[O+]=C([SiH2]C)CC1F < C=C(/[O+]=C(/CC)CF)[SiH-]C
0, 16 ± 1, 34 ± 1, 68 ± 2

BO/C=C(/C)CN < C[C@H]1C=[O+][BH2-][C@H]1N < C[C@]1(C=[OH+])[BH2-][C@H]1N < C[C@]12CO[BH2-][C@H]1[NH2+]2 < CC1=C[OH+][BH2-]C1N < C[C@]12C[OH+][BH2-][C@H]1N2
0, 12 ± 1, 22 ± 1, 24 ± 1, 25 ± 1, 33 ± 1

CC1N[SiH2]CS1 < CC(=N)SC[SiH3] < C=C(N)SC[SiH3] < C[C-]1[NH2+][SiH2]CS1
0, 26 ± 1, 35 ± 1, 58 ± 1

CC#CC(C)(CBr)N=O < CC1=C(N=O)C1(C)CBr ≈ C=C=C1N(O)C1(C)CBr
0, 17 ± 1, 17 ± 1

CC1OC(=O)SCC1=O < C=CC(=O)CSC(=O)O < CC1=C(O)CSC(=O)O1 ≈ CC(=O)C(=O)CSC=O < CC1OC(=S)OCC1=O ≈ CC(OC=O)C(=O)C=S < CC1OC(=O)[S+]2[CH-]C12O
0, 4 ± 1, 10 ± 1, 10 ± 1, 19 ± 1, 19 ± 1, 57 ± 1

CCOC1COCN=C1N < CCOC1COCNC1=N < C=N[C@H](N)[C@H](C=O)OCC < CC[OH+][CH-]COCN=C=N
0, 5 ± 1, 18 ± 1, 93 ± 1

CC1=NC(OC=N)CNC1 < C=C1CNCC(OC=N)N1 < C=NC/C(C)=N\COC=N
0, 2 ± 1, 22 ± 1

C/C=C\C(=O)F < C/C=C(/F)C=O < C[C@H]1[C@@H]2O[C@]12F < CC1C=[O+][C-]1F
0, 20 ± 1, 81 ± 1, 84 ± 1

N/C(C=C=CF)=C\O < N=C(C=C=CF)CO < N/C(=C/C#CF)CO < N=C(CO)CC#CF < NC1(C=C=CF)CO1 < NC12COC(F)=C1C2 < NC1(CC#CF)CO1
0, 3 ± 1, 17 ± 1, 18 ± 1, 19 ± 1, 24 ± 1, 31 ± 1

C/N=C/C(=O)CCS < C/N=C/C(C)(O)C=S < C=N[C@H]1[C@H](S)[C@@]1(C)O < C/N=C/[C@]1(C)O[C@H]1S
0, 9 ± 1, 21 ± 1, 23 ± 1